Oc1ccccc1 with 5 partners: lowest calculated barriers found (gas phase, electronic energies; reactants and products apart; machine-learned potential)

| partner | products | barrier (kcal/mol) | reaction energy (kcal/mol) |
|---|---|---|---|
| formaldehyde oxide | OC1=CC=C[C@H]2OOC[C@@H]12 | 5.4 ± 0.4 | -34.5 ± 0.4 |
| hydroxylamine | O=C1C=CC=CC1.[NH3+][O-] | 33.0 ± 0.7 | 43.4 ± 0.6 |
| 1-methoxybutadiene | CO[C@H]1C=CC[C@@H]2C=CC=C(O)[C@@H]21 | 36.4 ± 0.6 | -6.7 ± 0.6 |
| imidazole | O=C1C=CC=C[C@H]1[C@@H]1CN=CN1 | 40.4 ± 0.8 | 15.3 ± 0.9 |
| silane | [H][H].[SiH3]Oc1ccccc1 | 40.8 ± 0.6 | -15.6 ± 0.6 |